Computed reactant, transition state and product (gas phase, no zero-point energy; ±0.6 kcal/mol)

CCCOC(C)CNC → C=CCNC.CCCO

26
reactant, positions in Å
C 2.37 -0.32 -2.59
C 0.96 -0.85 -2.35
C 0.13 0.07 -1.48
O 0.76 0.18 -0.22
C 0.05 0.96 0.72
C 1.06 1.74 1.53
C -0.82 0.09 1.62
N -1.93 -0.53 0.91
C -2.67 -1.43 1.77
H 2.94 -1.00 -3.23
H 2.90 -0.21 -1.65
H 2.34 0.65 -3.08
H 0.44 -0.96 -3.31
H 1.00 -1.83 -1.88
H 0.07 1.07 -1.94
H -0.88 -0.32 -1.37
H -0.60 1.67 0.18
H 1.67 2.36 0.88
H 0.57 2.37 2.27
H 1.73 1.05 2.06
H -1.16 0.69 2.48
H -0.18 -0.70 2.02
H -2.55 0.20 0.59
H -3.03 -0.96 2.70
H -2.04 -2.27 2.04
H -3.53 -1.82 1.23

26
transition state, 69.1 kcal/mol above the reactant
C 2.43 -0.06 -2.52
C 0.97 -0.48 -2.59
C 0.09 0.30 -1.64
O 0.50 0.11 -0.29
C -0.34 1.10 0.96
C 0.82 1.86 1.29
C -0.87 0.03 1.86
N -1.89 -0.79 1.23
C -2.29 -1.90 2.07
H 3.03 -0.63 -3.22
H 2.83 -0.22 -1.52
H 2.54 1.00 -2.76
H 0.59 -0.34 -3.60
H 0.87 -1.54 -2.35
H 0.13 1.38 -1.88
H -0.95 -0.03 -1.72
H -1.08 1.56 0.32
H 1.20 0.94 0.20
H 0.85 2.89 1.00
H 1.32 1.62 2.23
H -1.23 0.52 2.78
H -0.04 -0.61 2.16
H -2.69 -0.21 1.03
H -2.62 -1.59 3.07
H -1.45 -2.58 2.19
H -3.10 -2.44 1.59

26
product, 11.2 kcal/mol relative to the reactant
C 2.39 -1.06 -2.70
C 0.98 -1.63 -2.67
C 0.03 -0.78 -1.86
O 0.47 -0.75 -0.52
C -0.48 2.36 1.88
C 0.76 2.82 1.73
C -0.80 0.96 2.30
N -1.53 0.26 1.24
C -2.04 -1.03 1.69
H 3.05 -1.68 -3.31
H 2.80 -1.01 -1.69
H 2.39 -0.06 -3.11
H 0.59 -1.71 -3.69
H 0.99 -2.64 -2.25
H -0.00 0.23 -2.28
H -0.98 -1.20 -1.92
H -1.32 3.02 1.70
H -0.20 -0.29 0.01
H 0.95 3.84 1.43
H 1.62 2.18 1.90
H -1.38 0.97 3.23
H 0.12 0.41 2.49
H -2.30 0.84 0.92
H -2.67 -0.95 2.58
H -1.20 -1.69 1.92
H -2.62 -1.50 0.89

Changing bonds at start, saddle and product (Å; atoms numbered as listed): O4–C5 1.42, 1.81, 4.04; C6–H18 1.09, 1.48, 3.68; O4–H18 2.61, 1.20, 0.97